Calculated barriers (electronic energies, gas phase; machine-learned potential, ±2 kcal/mol)

reactant: CC(=S)BSC(S)(Cl)N=S
product: CC(=S)BSC([S-])(Cl)[NH+]=S
barrier: 24.9 kcal/mol

reactant: CC(=S)BSC(S)(Cl)N=S
product: CC(=S)BSC(=S)N=S.Cl
barrier: 29.4 kcal/mol

reactant: CC(=S)BSC(S)(Cl)N=S
product: CC(=S)BSC1(Cl)SN1S
barrier: 31.6 kcal/mol

reactant: CC(=S)BSC(S)(Cl)N=S
product: CC(=S)BSC([S-])(Cl)N=[SH+]
barrier: 31.6 kcal/mol

reactant: CC(=S)BSC(S)(Cl)N=S
product: CC(=S)BS/C(S)=N/SCl
barrier: 31.8 kcal/mol

reactant: CC(=S)BSC(S)(Cl)N=S
product: CC(=S)[BH-]1S[S+]1/N=C(/S)Cl
barrier: 34.6 kcal/mol

reactant: CC(=S)BSC(S)(Cl)N=S
product: C[C@H]1SB1S[C@@](S)(Cl)N=S
barrier: 34.9 kcal/mol